Lowest calculated barriers found (gas phase, no zero-point energy; products apart; closed-shell steps only; machine-learned potential, ±3 kJ/mol)

Reactions of C#CCCSCC(O)/C=N/C
  C#CCCS.C=C(O)/C=N/C   barrier 313 kJ/mol   reaction energy 58 kJ/mol
  C#CCCSC.C/N=C/C=O   barrier 409 kJ/mol   reaction energy 75 kJ/mol